Computed reactions, easiest found (gas phase, electronic energies; products apart; ±0.6 kcal/mol)

C=C1CCC1(O)N=N

| product | reaction energy (kcal/mol) | barrier (kcal/mol) |
|---|---|---|
| CC1=C(O)CC1.N#N | -50.7 | 16.6 |
| C[C@]12CC[C@@]1(N=N)O2 | 14.7 | 72.9 |
| C=C(CC)C(=O)N=N | -14.6 | 82.5 |

C=C1C(OC)SN(C)N1C#N

| product | reaction energy (kcal/mol) | barrier (kcal/mol) |
|---|---|---|
| C=NSC(OC)/C(C)=N/C#N | -22.5 | 38.6 |
| C=NSC(OC)C(=C)N=C=N | -13.1 | 45.5 |